Computed reactions, easiest found (gas phase, electronic energies; relative to separate molecules; products in contact; from a machine-learned potential, ±2 kcal/mol)

Reactions of NCC(O)(P)Br.O=C=C=CN=O
1. NCC(O)(Br)PC(=O)/C=C\N=O; barrier 20.9 kcal/mol, ΔE = -41.1 kcal/mol  (addition)
2. [NH2+]=CC(O)(P)Br.[O-]C#C/C=N\O; barrier 26.4 kcal/mol, ΔE = +0.5 kcal/mol  (hydrogen transfer between molecules)
3. O=N/C=C/C(=O)NCC(O)(P)Br; barrier 26.9 kcal/mol, ΔE = -55.7 kcal/mol  (addition)
4. NCC(P)(Br)OC(O)=C=CN=O; barrier 45.2 kcal/mol, ΔE = -5.6 kcal/mol  (addition)